Isomers by computed energy, eV (gas phase, no zero-point energy; best shapes found; ±0.03 eV)

| isomer | energy |
|---|---|
| O=C(F)[C@@]1(F)C[C@H](F)O[C@H]1Cl | 0.00 |
| O=C[C@](F)(C[C@H](F)Cl)C(=O)F | 0.46 |
| O=C[C@H]1[C@@H](F)[C@H](F)O[C@]1(F)Cl | 0.57 |
| O=C[C@]1(F)C[C@H](F)O[C@]1(F)Cl | 0.59 |